Calculated barriers (electronic energies, gas phase; from a machine-learned potential)

reaction, barrier (kcal/mol)
CP(C)C(Cl)CC[N+](=O)[O-] >> CP(C)(=O)C(Cl)CCN=O  38.2 ± 2.1
CP(C)C(Cl)CC[N+](=O)[O-] >> C=CC(Cl)P(C)C.O=NO  51.2 ± 0.7
CP(C)C(Cl)CC[N+](=O)[O-] >> CP(C)C(Cl)C/C=[N+](\[O-])O  65.5 ± 0.7
CP(C)C(Cl)CC[N+](=O)[O-] >> CP(C)C1CC[N+](=O)O1.[Cl-]  68.4 ± 0.7
CP(C)C(Cl)CC[N+](=O)[O-] >> CP(C)C(Cl)CCON=O  70.1 ± 0.7